Easiest calculated reactions found for COCBr, by partner (electronic energies, gas phase; relative to separate molecules; products apart, ions in contact; closed-shell steps only; ±2 kJ/mol)

nitrone: COCON(C)CBr, barrier 98 kJ/mol, ΔE -56 kJ/mol
hydrazine: COC[NH2+]N.[Br-], barrier 119 kJ/mol, ΔE -65 kJ/mol
dimethylborane: CB(C)COCBr.[H][H], barrier 121 kJ/mol, ΔE 6 kJ/mol
methanethiol: Br.COCSC, barrier 135 kJ/mol, ΔE -9 kJ/mol
formonitrile oxide: COCO/N=C\Br, barrier 136 kJ/mol, ΔE -109 kJ/mol
formic acid: COCOC(O)Br, barrier 159 kJ/mol, ΔE 15 kJ/mol
hydroxylamine: COC[NH2+]O.[Br-], barrier 159 kJ/mol, ΔE -57 kJ/mol
phosphaethene: COCCPBr, barrier 166 kJ/mol, ΔE -175 kJ/mol
phosphine: Br.COCP, barrier 171 kJ/mol, ΔE 1 kJ/mol
furan: COC[C@@H]1C=CO[C@@H]1Br, barrier 176 kJ/mol, ΔE -21 kJ/mol
1-methoxybutadiene: C/C=C\C(COCBr)OC, barrier 225 kJ/mol, ΔE -72 kJ/mol
hydrogen cyanide: C[O+]1C=NC1.[Br-], barrier 316 kJ/mol, ΔE 243 kJ/mol
vinyl alcohol: CO[C@@H](Br)[C@@H](C)O, barrier 318 kJ/mol, ΔE -118 kJ/mol